Reactions found by calculation (gas phase, no zero-point energy; products apart; machine-learned potential)

COC[CH2:1][CH:2](N=O)[N+:3](=O)[O-:4] → COC/[CH:1]=[CH:2]/N=O.O=[N:3][OH:4] (fragmentation): broken C1–H5, C2–N3; formed O4–H5; activation energy 49.9 ± 0.8 kcal/mol, ΔE 13.9 ± 0.7 kcal/mol

COC[CH2:1][CH:2](N=O)[N+:3](=O)[O-:4] → COC/[CH:1]=[CH:2]\N=O.O=[N:3][OH:4] (fragmentation): broken C1–H5, C2–N3; formed O4–H5; activation energy 53.2 ± 0.8 kcal/mol, ΔE 14.6 ± 0.7 kcal/mol

COCC[CH:1](N=O)[N+](=O)[O-:2] → COCC/[C:1](N=O)=[N+](\[O-])[OH:2] ([1,3] hydrogen shift): broken C1–H3; formed O2–H3; activation energy 55.9 ± 0.7 kcal/mol, ΔE 3.1 ± 0.7 kcal/mol

COCC[CH:1](N=O)[N+:2](=O)[O-:3] → COCC[CH:1](N=O)[O:3][N:2]=O ([1,2] shift of a group): broken C1–N2; formed C1–O3; activation energy 62.4 ± 0.7 kcal/mol, ΔE -1.5 ± 0.7 kcal/mol

C[C:1](=C=[C:2]1C[C:3]1(C)[CH3:4])N=O → C[CH:1](C#[C:2]C[C:3](C)=[CH2:4])N=O (rearrangement): broken C2–C3, C4–H5; formed C1–H5; activation energy 41.3 ± 0.7 kcal/mol, ΔE -7.2 ± 0.7 kcal/mol

CC1(C)[C:2](=C=C(N=O)[CH3:1])[CH2:3]1 → CC(C)([C:2]#CC(N=O)=[CH2:1])[CH3:3] (rearrangement): broken C1–H4, C2–C3; formed C3–H4; activation energy 62.7 ± 2.1 kcal/mol, ΔE -12.1 ± 0.7 kcal/mol